Computed reactions, easiest found (electronic energies, gas phase; reactants and products apart; closed-shell steps only)

Start: C#CCC[SH+][BH-](C)C
  C#CCCSB(C)C.[H][H]   barrier 90 ± 2 kJ/mol   ΔE -36 ± 2 kJ/mol  (loss of hydrogen)
  C.C#CCCSBC   barrier 120 ± 2 kJ/mol   ΔE -63 ± 2 kJ/mol  (loss of methane)
  C=C=C.C=[S+][BH-](C)C   barrier 167 ± 2 kJ/mol   ΔE 114 ± 2 kJ/mol
  C=C1CC[S+]1[BH-](C)C   barrier 271 ± 2 kJ/mol   ΔE -72 ± 2 kJ/mol
  C#CC=C.C[BH-](C)[SH2+]   barrier 332 ± 2 kJ/mol   ΔE 106 ± 2 kJ/mol


Start: C/C=N/C(C)ON
  C/C=N/CC.N=O   barrier 213 ± 2 kJ/mol   ΔE 126 ± 9 kJ/mol
  C=CNC(C)ON   barrier 290 ± 2 kJ/mol   ΔE 14 ± 2 kJ/mol  ([1,3] hydrogen shift)
  C=C/N=C/C.NO   barrier 290 ± 2 kJ/mol   ΔE 84 ± 2 kJ/mol


Start: CC(N)(CF)/C(S)=N/N
  C[C@@](N)(CF)[C@@H](S)N=N   barrier 176 ± 3 kJ/mol   ΔE 56 ± 3 kJ/mol
  CC(N)(CF)/C([SH2+])=N/[NH-]   barrier 254 ± 3 kJ/mol   ΔE 245 ± 3 kJ/mol  ([1,4] hydrogen shift)
  CC([NH3+])([CH-]F)/C(S)=N/N   barrier 291 ± 3 kJ/mol   ΔE 273 ± 3 kJ/mol  ([1,3] hydrogen shift)


Start: CS[C@@H]1N2CCN[C@@]12C
  CS/C=[N+]1\CCN[C-]1C   barrier 161 ± 3 kJ/mol   ΔE 74 ± 3 kJ/mol  (ring opening)
  C=C1NCCNC1SC   barrier 256 ± 3 kJ/mol   ΔE -40 ± 3 kJ/mol
  CSC1NCCN=C1C   barrier 321 ± 3 kJ/mol   ΔE -72 ± 3 kJ/mol
  CSCN1CCN=C1C   barrier 341 ± 3 kJ/mol   ΔE -81 ± 3 kJ/mol


Start: C[C@@H]1CCS[C@@](C)(F)O1
  C=C(F)OC(C)CCS   barrier 274 ± 3 kJ/mol   ΔE 106 ± 3 kJ/mol
  C=CCCSC(C)(O)F   barrier 280 ± 3 kJ/mol   ΔE 67 ± 3 kJ/mol
  C/C=C/CSC(C)(O)F   barrier 314 ± 3 kJ/mol   ΔE 52 ± 3 kJ/mol
  C[C@H](F)O[C@H](C)CC=S   barrier 322 ± 3 kJ/mol   ΔE 84 ± 3 kJ/mol
  C=C[C@@H](C)O[C@](C)(F)S   barrier 333 ± 9 kJ/mol   ΔE 98 ± 3 kJ/mol
  C=C(F)SCCC(C)O   barrier 337 ± 3 kJ/mol   ΔE 105 ± 3 kJ/mol


Start: CPOOCO.NCSC#CCl
  CPOOCO/C(Cl)=C/SCN   barrier 208 ± 4 kJ/mol   ΔE -128 ± 4 kJ/mol  (addition)
  CPOOCOC(Cl)[C]SCN   barrier 227 ± 4 kJ/mol   ΔE 54 ± 4 kJ/mol  (addition)


Start: C[C@@H]1CC[C@@H]1N=C=O
  C=CCC/C=N\C=O   barrier 237 ± 2 kJ/mol   ΔE 72 ± 2 kJ/mol
  C=CCC/C=N/C=O   barrier 245 ± 2 kJ/mol   ΔE 68 ± 2 kJ/mol
  C/C=C/C/C=N\C=O   barrier 293 ± 9 kJ/mol   ΔE 62 ± 2 kJ/mol


Start: C=N/C=C/SC.N=C=NCF
  CS/C=C/N(C)N(C#N)CF   barrier 170 ± 3 kJ/mol   ΔE 5 ± 3 kJ/mol  (addition)